Calculated start, saddle point and product (gas phase, electronic energies; ±0.7 kcal/mol)

CC(=C=CN(C)C)C(N)=O → CC(=C=CN(C)C)C(=N)O ([1,3] hydrogen shift)

Start (Å)
C -0.186 -2.886 0.082
C -0.720 -1.518 0.398
C 0.030 -0.454 0.569
C 0.651 0.691 0.775
N 0.891 1.673 -0.189
C 0.547 1.287 -1.542
C 2.199 2.294 -0.082
C -2.217 -1.428 0.509
N -2.734 -0.189 0.723
O -2.914 -2.419 0.381
H -0.604 -3.243 -0.858
H -0.491 -3.593 0.851
H 0.898 -2.864 0.014
H 1.009 0.935 1.769
H -0.496 0.980 -1.579
H 0.687 2.142 -2.200
H 1.165 0.454 -1.900
H 2.225 3.184 -0.709
H 2.378 2.594 0.948
H 3.007 1.622 -0.395
H -2.129 0.571 0.973
H -3.714 -0.127 0.925

Saddle point (Å), 47 kcal/mol above the start
C -0.320 -2.835 0.112
C -0.759 -1.432 0.425
C 0.054 -0.407 0.567
C 0.732 0.707 0.760
N 1.014 1.670 -0.205
C 0.647 1.301 -1.556
C 2.343 2.247 -0.100
C -2.208 -1.206 0.569
N -2.869 -0.110 0.830
O -3.074 -2.155 0.437
H -0.776 -3.174 -0.816
H -0.650 -3.515 0.896
H 0.761 -2.881 0.024
H 1.106 0.933 1.752
H -0.406 1.028 -1.586
H 0.811 2.152 -2.213
H 1.235 0.449 -1.923
H 2.396 3.136 -0.724
H 2.532 2.536 0.932
H 3.125 1.547 -0.418
H -2.436 0.785 0.994
H -3.770 -1.070 0.702

Product (Å), +13 kcal/mol from the start
C -0.406 -2.782 0.126
C -0.806 -1.366 0.440
C 0.055 -0.381 0.573
C 0.740 0.729 0.766
N 1.031 1.689 -0.200
C 0.665 1.322 -1.552
C 2.359 2.265 -0.094
C -2.259 -1.063 0.600
N -2.811 0.049 0.857
O -3.026 -2.164 0.432
H -0.873 -3.115 -0.800
H -0.741 -3.457 0.913
H 0.674 -2.854 0.029
H 1.123 0.951 1.756
H -0.389 1.050 -1.582
H 0.828 2.174 -2.207
H 1.251 0.470 -1.918
H 2.413 3.155 -0.718
H 2.547 2.557 0.938
H 3.144 1.567 -0.408
H -2.101 0.771 0.957
H -3.934 -1.863 0.556

Bond lengths, start to saddle to product (Å; atoms in order): N9–H22 1.00, 1.32, 2.24; O10–H22 2.49, 1.32, 0.96


C=C1CC(N)(F)C(Cl)=C1C → C=C1CC(=N)C(Cl)=C1C.F (loss of hydrogen fluoride)

Start (Å)
C 1.844 -1.539 0.081
C 0.860 -0.639 0.158
C 0.488 0.182 1.373
C -0.865 0.804 1.024
N -0.986 2.167 1.375
F -1.879 0.036 1.653
C -0.983 0.558 -0.453
Cl -2.279 1.253 -1.331
C -0.043 -0.271 -0.934
C 0.092 -0.778 -2.325
H 2.459 -1.771 0.939
H 2.051 -2.066 -0.840
H 0.417 -0.411 2.280
H 1.214 0.980 1.518
H -0.891 2.293 2.374
H -1.883 2.534 1.085
H -0.016 -1.864 -2.341
H 1.078 -0.540 -2.723
H -0.664 -0.345 -2.974

Saddle point (Å), 38 kcal/mol above the start
C 1.891 -1.466 0.011
C 0.935 -0.534 0.086
C 0.619 0.340 1.272
C -0.605 1.073 0.826
N -1.220 2.016 1.487
F -1.676 -0.134 2.445
C -0.850 0.751 -0.555
Cl -2.132 1.462 -1.431
C 0.009 -0.206 -0.993
C 0.012 -0.851 -2.328
H 2.533 -1.674 0.855
H 2.042 -2.045 -0.889
H 0.375 -0.212 2.177
H 1.417 1.060 1.457
H -1.343 1.700 2.460
H -2.055 2.381 1.053
H -0.135 -1.925 -2.218
H 0.973 -0.700 -2.819
H -0.775 -0.451 -2.960

Product (Å), -4 kcal/mol from the start
C 1.784 -1.591 -0.105
C 0.817 -0.672 -0.030
C 0.400 0.100 1.201
C -0.762 0.934 0.728
N -1.455 1.703 1.470
F -0.695 1.615 3.969
C -0.913 0.671 -0.704
Cl -2.113 1.469 -1.624
C -0.027 -0.248 -1.149
C 0.103 -0.780 -2.531
H 2.369 -1.859 0.763
H 2.008 -2.094 -1.035
H 0.103 -0.544 2.028
H 1.196 0.749 1.566
H -1.045 1.726 3.092
H -2.188 2.175 0.945
H -0.026 -1.861 -2.530
H 1.097 -0.569 -2.925
H -0.639 -0.338 -3.192

Bond lengths, start to saddle to product (Å; atoms in order): C4–F6 1.42, 2.28, 3.31; N5–H15 1.01, 1.03, 1.67; F6–H15 2.57, 1.86, 0.95